Reactions found by calculation (gas phase, electronic energies; machine-learned potential, ±0.6 kcal/mol)

CS[C@:1]12[C@H](C)[C@@:3]1(C)[O:2]2>>CS[C:1]C(C)[C:3](C)=[O:2]
broken C1–O2, C1–C3
ΔE = -8 kcal/mol   Ea = 19 kcal/mol

CS[C@@:1]12[O:2][C@:3]1(C)[C@H:4]2C>>CS[C:1](=[O:2])/[C:3](C)=[CH:4]\C
broken C1–C4, O2–C3
ΔE = -60 kcal/mol   Ea = 21 kcal/mol